Calculated start, saddle point and product (electronic energies, gas phase; ±1.4 kcal/mol)

FC#CC#CN1NS1 → FC#CC#C/N=[NH+]/[S-] (ring opening)

9
reactant, positions in Å
F 3.47 -1.36 -2.46
C 2.55 -0.99 -1.66
C 1.69 -0.64 -0.90
C 0.70 -0.25 -0.04
C -0.18 0.10 0.72
N -1.07 0.56 1.63
N -2.21 1.27 1.03
S -2.61 -0.33 1.66
H -2.11 1.15 0.02

9
transition state, 17.3 kcal/mol above the reactant
F 3.61 -1.18 -2.48
C 2.68 -0.84 -1.68
C 1.79 -0.52 -0.93
C 0.80 -0.16 -0.08
C -0.11 0.18 0.67
N -1.00 0.53 1.58
N -2.21 0.94 1.08
S -3.07 -0.41 1.78
H -2.26 0.98 0.06

9
product, -23.1 kcal/mol relative to the reactant
F 3.81 -0.20 -2.58
C 2.84 -0.14 -1.76
C 1.92 -0.08 -0.99
C 0.88 -0.02 -0.11
C -0.07 0.04 0.65
N -1.02 0.11 1.58
N -2.23 -0.03 1.12
S -3.60 0.02 1.99
H -2.31 -0.18 0.11

Bond lengths, start to saddle to product (Å; atoms in order): N6-S8 1.77, 2.28, 2.61